Easiest reactions found, calculated (gas phase, no zero-point energy; relative to separate molecules; machine-learned potential, ±0.03 eV)

From O=C=CCBr.c1ccoc1
- BrC/C=C1\O[C@H]2C=C[C@@H]1O2: energy change 0.01 eV, activation energy 0.76 eV
- O=C1[C@H](CBr)[C@H]2C=C[C@@H]1O2: energy change -0.70 eV, activation energy 1.26 eV
- O=C1[C@H]2C=CO[C@H]2[C@@H]1CBr: energy change -0.51 eV, activation energy 1.28 eV
- BrCC#COC1C=COC1: energy change 1.36 eV, activation energy 2.15 eV
- BrCC#COC1CC=CO1: energy change 1.18 eV, activation energy 2.23 eV

---

From O=C=CCCCl.c1ccoc1
- ClCC/C=C1/O[C@H]2C=C[C@@H]1O2: energy change 0.07 eV, activation energy 0.97 eV
- O=C1[C@H]2C=C[C@H](O2)[C@H]1CCCl: energy change -0.69 eV, activation energy 1.46 eV
- O=C(CCCCl)c1ccoc1: energy change -1.43 eV, activation energy 2.20 eV
- O=C=C(CCCl)C1C=CCO1: energy change -0.21 eV, activation energy 2.22 eV

---

From COCC(C)=C=O.c1ccoc1
- COC[C@]1(C)C(=O)[C@@H]2C=C[C@H]1O2: energy change -0.73 eV, activation energy 1.40 eV
- CO/C=C(/C)C(=O)C1CC=CO1: energy change -0.63 eV, activation energy 1.76 eV
- COCC(C)C(=O)c1ccoc1: energy change -1.38 eV, activation energy 2.33 eV